Easiest computed reactions found for C=C(C)CCCl, by partner (gas phase, no zero-point energy; relative to separate molecules; machine-learned potential, ±0.6 kcal/mol)

| partner | products | barrier (kcal/mol) | reaction energy (kcal/mol) |
|---|---|---|---|
| formonitrile oxide | CC1(CCCl)CC=NO1 | 12 | -48 |
| nitrone | CN1CCC(C)(CCCl)O1 | 13 | -34 |
| vinyl alcohol | CC(C)(CC=O)CCCl | 29 | -30 |
| 1,3-butadiene | C=CC(C)CC(=C)CCCl | 36 | -20 |
| methanethiol | CSC(C)(C)CCCl | 42 | -23 |
| furan | C/C(=C/CCl)CC1CC=CO1 | 43 | -8 |
| phosphine | CC(C)(P)CCCl | 45 | -23 |